Computed reactions and their energies (gas phase, no zero-point energy; products apart; closed-shell steps only)

C=N/N=C(\C#CC(C)N)CC

| product | reaction energy (kcal/mol) | kind |
|---|---|---|
| C#C/C(CC)=N\N=C.CC=N | 22.4 ± 0.8 |  |
| C=NNC(=C=C1CC1N)CC | 27.1 ± 0.8 |  |

CCCC(CC)C(C)C

| product | reaction energy (kcal/mol) | kind |
|---|---|---|
| C=CC.CCCCCC | 22.2 ± 0.4 | loss of propene |
| CC/C=C\CC.CCC | 21.7 ± 0.4 |  |
| C/C=C\CCC.CCC | 21.3 ± 0.4 |  |

CC#CCN=C=O

| product | reaction energy (kcal/mol) | kind |
|---|---|---|
| C=C=C(C)OC#N | 26.4 ± 0.5 | [3,3] sigmatropic shift |
| C=C=C=C.N=C=O | 26.0 ± 0.5 | loss of isocyanic acid |
| C=C=C(C)N=C=O | -1.0 ± 0.5 | [1,3] shift of a group |
| CC1=CC=NC1=O | -17.9 ± 0.5 |  |